Isomers by computed energy, kJ/mol (gas phase, electronic energies; best shapes found; ±3 kJ/mol)

isomer,energy
C[C@@H]1C[C@@](C)(N)[C@](C)(O)N1,0
C[C@@H]1C[C@H](N)CO[C@H](C)N1,63
C=C(N)C[C@@H](C)N[C@@H](C)O,73
C[C@@H]1C[C@@](C)(N)N1[C@@H](C)O,88
C=C(N)C[C@@H](C)[NH2+][C@@H]([CH2-])O,353

isomer,energy
C=C1C[C@@](S)(SC)[C@H](Br)O1,0
CSC(=S)CC1(Br)CCO1,24
C=C(CC(=S)SC)OCBr,34
CSC(=S)/C=C(/C)OCBr,37

isomer,energy
O=CCC(=O)OC(=O)Cc1ccco1,0
O=C/C=C(\O)OC(=O)Cc1ccco1,8
O=CCC(=O)O/C(O)=C\c1ccco1,50
C=C=CC(=O)CC(=O)OC(=O)CC=O,109
O=C/C=C1/OC(=O)C[C@@H]2OC=C[C@H]2O1,126

isomer,energy
CCC(=O)/C(C=N)=N/CS,0
CCC(=O)/C(C=N)=N\SC,4
CCC(=O)/C(C=N)=N\CS,11
CCC(=O)/C(=C/N)N1CS1,41
C/C=C(\[O-])C(C=[NH2+])N1CS1,215

isomer,energy
CP(C)CC(=O)OC(=O)CN,0
CP(C)/C=C(\O)OC(=O)CN,72
CP(C)CC(=O)OC1(O)CN1,108

isomer,energy
C=C1C(=O)CN=C1C,0
CC1=C(C)C(=O)C=N1,21
C=C1NCC(=O)C1=C,39
C=C1C(O)=CN=C1C,50
C=C1C([O-])=C[NH+]=C1C,94
C=C=C(C)/N=C\C=O,192
C=C1C(=C)C2(O)CN12,233